[R]COP(=O)(OC)OC: computed barriers for 5 substituents R (gas phase, no zero-point energy; closed-shell steps only; lowest routes found; ±0.7 kcal/mol)

R = trimethylsilyl: COP(=O)(OC)OC[Si](C)(C)C → COP1(O)(OC[Si](C)(C)C)CO1

R,barrier / kcal/mol,reaction energy / kcal/mol
amino,72,51
cyanomethyl,70,49
trimethylsilyl,67,49
methylthio,70,50
hydroxy,73,49